Isomers, calculated energies in kJ/mol (gas phase, no zero-point energy; best shapes found; ±2 kJ/mol)

| isomer | energy |
|---|---|
| N/N=C\CC=C=O | 0 |
| N=NC1CCC1=O | 13 |
| N=[NH+][CH-]CC=C=O | 90 |